Calculated relative energies of isomers, eV (gas phase, no zero-point energy; best shapes found; from a machine-learned potential, ±0.02 eV)

CC1=C(N)CC1=S < CC(=S)C(C)=C=N < CC1=C(S)CC1=N < C=C(N)C(C)=C=S < CC1=C(N)C=C1S
0.00, 0.25, 0.35, 0.38, 2.02